Calculated reactions (electronic energies, gas phase; relative to separate molecules; closed-shell steps only; from a machine-learned potential)

From NP/N=C/F
- N/P=N/CF: Ea = 1.83 ± 0.02 eV  ([1,3] hydrogen shift)
- NC(F)N=P: Ea = 1.89 ± 0.02 eV  ([1,3] shift of a group)
- N=CF.N=P: Ea = 2.35 ± 0.02 eV

From CC(=C=C(C)C(C)(O)P)C=N
- C#N.CC#C[C@@H](C)[C@@](C)(O)P: Ea = 2.03 ± 0.03 eV  (loss of hydrogen cyanide)
- CC(=O)C(C)(P)/C=C(\C)C=N: Ea = 2.06 ± 0.03 eV
- CC(=P)C(C)=C=C(C)C=N.O: Ea = 2.39 ± 0.03 eV  (loss of water)
- CC(=O)P.CC=C=C(C)C=N: Ea = 3.66 ± 0.03 eV
- CC1=C([C@@H](C)[C@@](C)(O)P)N=C1: Ea = 4.34 ± 0.03 eV

From C=C(Cl)N(C)C(=O)C(C)F
- C/C(F)=C([O-])/[N+](C)=C(\C)Cl: Ea = 2.29 ± 0.03 eV  ([1,5] hydrogen shift)
- C#CN(C)C(=O)C(C)F.Cl: Ea = 2.51 ± 0.03 eV  (loss of hydrogen chloride)
- C=NC(=C)Cl.CC(F)C=O: Ea = 3.57 ± 0.03 eV
- C=NC(=C)Cl.CC(F)[C]O: Ea = 4.21 ± 0.03 eV

From CC1=CNC(C)C1(C)C
- C=CC(C)(C)/C(C)=C\N: Ea = 3.09 ± 0.09 eV
- C=CC(C)(C)C(C)C=N: Ea = 3.14 ± 0.03 eV
- C.CC1=C(C)C(C)N=C1: Ea = 3.26 ± 0.03 eV  (loss of methane)
- C.CC1=CN=CC1(C)C: Ea = 3.59 ± 0.09 eV  (loss of methane)
- C/C(C=N)=C(\C)C(C)C: Ea = 3.77 ± 0.03 eV
- C/C=N\C=C(\C)C(C)C: Ea = 4.88 ± 0.03 eV

From C=C(S)C(N)CO
- CC(=S)C(N)CO: Ea = 2.54 ± 0.02 eV  ([1,3] hydrogen shift)
- C[C@@]1(S)OC[C@H]1N: Ea = 2.83 ± 0.02 eV
- C=C(N)C(=C)S.O: Ea = 3.18 ± 0.02 eV  (loss of water)
- N[C@@H]1COC[C@H]1S: Ea = 3.32 ± 0.02 eV
- C[C@@]1(S)N[C@@H]1CO: Ea = 3.36 ± 0.02 eV
- C[C@@]1(S)N[C@H]1CO: Ea = 3.41 ± 0.02 eV
- C=C(S)CC(N)O: Ea = 3.94 ± 0.02 eV
- C=C(S)CN.C=O: Ea = 4.17 ± 0.02 eV  (loss of formaldehyde)

From CCC#CC(C)(O)OC
- CCC#CC(C)=O.CO: Ea = 1.96 ± 0.02 eV  (loss of methanol)
- C=O.CCC=C=C(C)O: Ea = 2.07 ± 0.02 eV  (loss of formaldehyde)
- CCC(=C=C(C)O)OC: Ea = 2.59 ± 0.02 eV  ([1,3] shift of a group)
- C#CCC.COC(C)=O: Ea = 2.67 ± 0.02 eV
- CCC(O)=C=C(C)OC: Ea = 2.84 ± 0.02 eV  ([1,3] shift of a group)
- C=C(C#CCC)OC.O: Ea = 2.86 ± 0.02 eV  (loss of water)
- C=C(O)C#CCC.CO: Ea = 2.97 ± 0.02 eV  (loss of methanol)
- CC=C=C=C(C)O.CO: Ea = 2.99 ± 0.02 eV  (loss of methanol)
- CC/C=C1/OC1(C)OC: Ea = 3.22 ± 0.02 eV

From C/[S+]=C(/CS(C)=O)O[B-](F)(F)F
- CSC1(F)C[S+](C)O[B-](F)(F)O1: Ea = 1.43 ± 0.04 eV
- CS/C(=C\[S+](C)O)O[B-](F)(F)F: Ea = 1.64 ± 0.04 eV  ([1,3] hydrogen shift)
- C=C([OH+][B-](F)(F)F)SC.C=S=O: Ea = 1.98 ± 0.04 eV
- [CH2-][S+]1CC([OH+][B-](F)(F)F)(SC)O1: Ea = 2.37 ± 0.04 eV
- COC(=S)CS(C)=O.FB(F)F: Ea = 2.73 ± 0.04 eV
- CSC1([OH+][B-](F)(F)F)CS(=O)C1: Ea = 3.41 ± 0.04 eV

From ClC#CC12[CH-][S+]1O2.NC(F)CO
- OC[C@@H](F)N[C@@H]1SOC1=C=CCl: Ea = 2.13 ± 0.04 eV
- N[C@@H](F)CO[C@@]1(C#CCl)CSO1: Ea = 2.24 ± 0.04 eV